Isomers by computed energy, kcal/mol (electronic energies, gas phase; best shapes found; ±0.6 kcal/mol)

isomer,energy
FC(F)Cc1ccco1,0
O=C1C/C(=C/F)C(F)C1,8
C=C=CC(=O)CC(F)F,26
C#CCC(=O)CC(F)F,31
C#C/C=C(/O)CC(F)F,36
FC(F)CC1C=C=CO1,72

isomer,energy
CS(=O)(=O)C(C=O)CBr,0
CS(=O)(=O)O/C=C/CBr,4
CS(=O)(O)=C(C=O)CBr,28
C=S(=O)(O)O/C=C/CBr,53